Computed barriers and reaction energies (gas phase, electronic energies; products apart; from a machine-learned potential)

OC[CH:2](C=[CH2:1])[CH2:3][SH:4]>>OC/[CH:2]=C/[CH3:1].[CH2:3]=[S:4]
broken C2–C3, S4–H5; formed C1–H5
barrier 42.2 ± 0.5 kcal/mol   ΔE 26.3 ± 0.5 kcal/mol

SC[CH:2](C=[CH2:1])[CH2:3][OH:4]>>SC/[CH:2]=C/[CH3:1].[CH2:3]=[O:4]
broken C2–C3, O4–H5; formed C1–H5
barrier 46.3 ± 0.5 kcal/mol   ΔE 17.6 ± 0.5 kcal/mol

OCC(C[SH:3])[CH:2]=[CH2:1]>>OC[C@H]1C[S:3][C@@H:2]1[CH3:1]
broken S3–H4; formed C1–H4, C2–S3
barrier 53.5 ± 2.1 kcal/mol   ΔE -4.4 ± 0.5 kcal/mol

SCC(C[OH:3])[CH:2]=[CH2:1]>>SC[C@@H]1C[O:3][C@H:2]1[CH3:1]
broken O3–H4; formed C1–H4, C2–O3
barrier 69.5 ± 0.5 kcal/mol   ΔE 5.8 ± 0.5 kcal/mol

C=C[CH:1](CO)[CH2:2][SH:3]>>C=C[CH2:1]CO.[CH2:2]=[S:3]
broken C1–C2, S3–H4; formed C1–H4
barrier 82.7 ± 0.5 kcal/mol   ΔE 27.3 ± 0.5 kcal/mol

C=C[CH:1](CS)[CH2:2][OH:3]>>C=C[CH2:1]CS.[CH2:2]=[O:3]
broken C1–C2, O3–H4; formed C1–H4
barrier 95.3 ± 0.5 kcal/mol   ΔE 19.8 ± 0.5 kcal/mol